Loss of acetylene: 4 computed examples (electronic energies, gas phase; products apart; closed-shell steps only; ±2 kJ/mol)

(reaction energy, barrier; kJ/mol)
C=CN1C(N)=CC1Br → C#C.NC1=NC(Br)C1: 98, 269
C#CC(C)(N)SCC → C#C.CCSC(C)=N: 57, 270
C=CC(C=O)(CC)C(F)=C=O → C#C.CC/C(C=O)=C(/F)C=O: 91, 279
C=CC(C)(F)C=O → C#C.C/C(F)=C\O: 209, 304